Calculated reactions, lowest barriers found (electronic energies, gas phase; reactants and products apart; closed-shell steps only)

**C[C@H]1CN(C)[C@@](O)(C#N)O1**

| product | barrier (eV) | reaction energy (eV) |
|---|---|---|
| CC(O)CN(C)C(=O)C#N | 1.82 ± 0.03 | -0.40 ± 0.03 |

---

**CC1CCSC1.COC1CNN1**

| product | barrier (eV) | reaction energy (eV) |
|---|---|---|
| CO[C@H]1CNN1C[C@H](C)CCS | 3.02 ± 0.04 | -0.10 ± 0.04 |

---

**C[C@H](O)[C@H](C)CN=C=N**

| product | barrier (eV) | reaction energy (eV) |
|---|---|---|
| C=C(C)C(C)O.N#CN | 2.22 ± 0.03 | 0.59 ± 0.03 |
| C[C@@H]1CNC(=N)O[C@H]1C | 2.57 ± 0.03 | -0.78 ± 0.03 |
| C=CC(C)O.C=NC=N | 2.97 ± 0.03 | 1.49 ± 0.03 |
| C/C=C(\C)CN=C=N.O | 3.22 ± 0.03 | 0.59 ± 0.03 |
| C=C(C)C(C)O.N=C=N | 3.35 ± 0.03 | 0.74 ± 0.03 |
| C[C@H](O)[C@H](C)CNC#N | 3.48 ± 0.03 | -0.10 ± 0.03 |

---

**C=C=C(C#N)O/C=N\C**

| product | barrier (eV) | reaction energy (eV) |
|---|---|---|
| C=C=CC#N.C=NC=O | 2.67 ± 0.03 | 0.15 ± 0.03 |
| C=NC1CC=C(C#N)O1 | 3.34 ± 0.09 | -1.41 ± 0.03 |